Isomers by computed energy, kcal/mol (gas phase, electronic energies; best shapes found; ±0.5 kcal/mol)

CCC1(P)CCNB1N  0.0
CC[C@]1(B(N)N)P[C@H]1C  1.1
CC[C@]1(B(N)N)P[C@@H]1C  1.9
C=CC(P)(CC)B(N)N  10.1

C=C=CC(=O)C(=N)CS  0.0
C=C1CC2(O1)SCC2=N  3.0
C=C1C=C(C(=N)CS)O1  14.8

C[C@H]1CC[C@@H](Cl)CSC1  0.0
C=C(C)CSCC(C)Cl  11.0
C=C(C)CSC(C)CCl  14.0

C1=NSCPS1  0.0
S=C1NSCP1  5.8
SC1=NSCP1  5.8
[S-][N+]1=CPCS1  30.2
SC1N=S=CP1  34.2
C1PC2SN2S1  34.7

CCC(=O)C(CC)OC  0.0
CO[C@@H]1CCC[C@@H]1OC  14.0
C=C(OC)C(CC)OC  20.7

CC[C@@H]1S[C@H]1NC  0.0
C/N=C/C(C)SC  0.3
CNC/C=C/SC  11.2
CN[C@H]1C[C@@H]1SC  15.7